Reactions found by calculation (gas phase, no zero-point energy; products apart, ions in contact; closed-shell steps only)

CC1(C)C[O+:1]([BH2-:3]C#COC2=NOS2)[NH:2]1 → CC(C)(C[O:1][BH:3]C#COC1=NOS1)[NH2:2] (rearrangement): broken O1–N2, B3–H4; formed N2–H4; barrier 50.6 ± 2.2 kcal/mol   ΔE -87.3 ± 1.0 kcal/mol


O=C[C:2](CF)([NH2:1])[Cl:3] → O=C[C:2](CF)=[NH:1].[ClH:3] (loss of hydrogen chloride): broken N1–H4, C2–Cl3; formed Cl3–H4; barrier 24.3 ± 0.5 kcal/mol   ΔE 14.6 ± 0.5 kcal/mol

N[C:1](C=O)([Cl:2])[CH2:3]F → N/[C:1](C=O)=[CH:3]\F.[ClH:2] (loss of hydrogen chloride): broken C1–Cl2, C3–H4; formed Cl2–H4; barrier 38.0 ± 0.5 kcal/mol   ΔE 11.6 ± 0.5 kcal/mol

N[C:1](C=O)([Cl:2])[CH2:3][F:4] → N[C:1](C=O)([CH2:3][Cl:2])[F:4] (rearrangement): broken C1–Cl2, C3–F4; formed C1–F4, Cl2–C3; barrier 41.1 ± 0.5 kcal/mol   ΔE -3.4 ± 0.5 kcal/mol

N[C:1](Cl)([CH:2]=O)[CH2:3][F:4] → N[C:1](Cl)=[CH2:3].O=[CH:2][F:4] (fragmentation): broken C1–C2, C3–F4; formed C2–F4; barrier 65.2 ± 0.5 kcal/mol   ΔE 8.8 ± 0.5 kcal/mol


CC[N:3]1/C(=[CH:2]/C)CCC(=[CH2:1])[O:4]1 → CC/[N:3]=C1/CCC(=[O:4])[CH2:1][CH:2]1C ([3,3] sigmatropic shift): broken N3–O4; formed C1–C2; barrier 20.2 ± 0.8 kcal/mol   ΔE -54.6 ± 0.8 kcal/mol

C=C1CC/C(=C\C)[N:1]([CH2:2]C)[O:3]1 → C=C(CCC(=C\C)/[N:1]=[CH:2]\C)[OH:3] (rearrangement): broken N1–O3, C2–H4; formed O3–H4; barrier 58.6 ± 2.1 kcal/mol   ΔE -26.9 ± 0.8 kcal/mol

C/C=C1\CC[C:2](=[CH2:1])[O:3]N1CC → C/C=C(\CC[C:2]#[CH:1])N(CC)[OH:3] (rearrangement): broken C1–H4, C2–O3; formed O3–H4; barrier 84.8 ± 0.8 kcal/mol   ΔE 27.9 ± 0.8 kcal/mol


C[C@H]1C[S:1][C@@:2]1(C=O)[Cl:3] → CC1C[S+:1]([Cl:3])/[C:2]1=C/[O-] ([1,2] shift of a group): broken C2–Cl3; formed S1–Cl3; barrier 41.9 ± 0.6 kcal/mol   ΔE 25.8 ± 0.6 kcal/mol

Cl[C@:3]1(C=[O:4])SC[C@@H:2]1[CH3:1] → Cl/[C:3](=C\[OH:4])SC[CH:2]=[CH2:1] (rearrangement): broken C1–H5, C2–C3; formed O4–H5; barrier 60.8 ± 0.6 kcal/mol   ΔE 10.8 ± 0.6 kcal/mol


C=[C:1]=C1C(C)S[CH2:4][CH2:3][O:2]1 → C=[CH:1]C(C(C)S[CH:4]=[CH2:3])=[O:2] (rearrangement): broken O2–C3, C4–H5; formed C1–H5; barrier 49.1 ± 0.6 kcal/mol   ΔE -19.1 ± 0.6 kcal/mol

C(=[CH2:1])=[C:2]1OCCS[CH:3]1[CH3:4] → C([CH3:1])#[C:2]OCCS[CH:3]=[CH2:4] (rearrangement): broken C2–C3, C4–H5; formed C1–H5; barrier 58.3 ± 0.6 kcal/mol   ΔE 26.1 ± 0.6 kcal/mol

CC1SC[CH2:4][O:3][C:2]1=C=[CH2:1] → CC(SC[CH:4]=[O:3])[C:2]#C[CH3:1] (rearrangement): broken C2–O3, C4–H5; formed C1–H5; barrier 64.6 ± 0.6 kcal/mol   ΔE -3.6 ± 0.6 kcal/mol

C=[C:1]=C1C(C)SC[CH2:3][O:2]1 → C=[C:1]1C(=[O:2])C(C)SC[CH2:3]1 ([1,3] shift of a group): broken O2–C3; formed C1–C3; barrier 71.2 ± 0.6 kcal/mol   ΔE -39.2 ± 0.6 kcal/mol

C=C=C1O[CH2:1][CH2:2][S:3]C1C → C=C=C(O[CH:1]=[CH2:2])C(C)[SH:3] (rearrangement): broken C1–H4, C2–S3; formed S3–H4; barrier 76.5 ± 2.1 kcal/mol   ΔE 13.8 ± 0.6 kcal/mol

C=C=[C:1]1[O:2]CCS[CH:3]1C → C=C=[C:1]=[C:3](C)SCC[OH:2] (rearrangement): broken C1–O2, C3–H4; formed O2–H4; barrier 77.7 ± 0.6 kcal/mol   ΔE 11.1 ± 0.6 kcal/mol


BrCC[C:2]1([NH2:1])C[NH:3]1 → BrCC[C:2](C[NH2:3])=[NH:1] (rearrangement): broken N1–H4, C2–N3; formed N3–H4; barrier 48.4 ± 0.5 kcal/mol   ΔE -14.8 ± 0.5 kcal/mol

N[C:1]1(CCBr)N[CH2:2]1 → N/[C:1](CCBr)=[NH+]\[CH2-:2] (ring opening): broken C1–C2; barrier 49.7 ± 0.5 kcal/mol   ΔE 21.9 ± 0.5 kcal/mol

NC1([CH2:1][CH2:2][Br:3])CN1 → NC1([CH:1]=[CH2:2])CN1.[BrH:3] (loss of hydrogen bromide): broken C1–H4, C2–Br3; formed Br3–H4; barrier 57.9 ± 0.5 kcal/mol   ΔE 21.8 ± 0.5 kcal/mol

C1NC1([NH2:1])[CH2:2][CH2:3][Br:4] → C1NC1([NH3+:1])[CH:2]=[CH2:3].[Br-:4] (loss of bromide): broken C2–H5, C3–Br4; formed N1–H5; barrier 63.6 ± 0.5 kcal/mol   ΔE 37.5 ± 0.5 kcal/mol

N[C:1]1(CCBr)[CH2:2][NH:3]1 → N/[C:1](CCBr)=[N:3]/[CH3:2] (rearrangement): broken C1–C2, N3–H4; formed C2–H4; barrier 66.4 ± 0.5 kcal/mol   ΔE -17.4 ± 0.5 kcal/mol